Loss of ethylene, calculated reaction energy and barrier (electronic energies, gas phase; products apart; closed-shell steps only; from a machine-learned potential, ±0.6 kcal/mol)

reaction energy, barrier in kcal/mol
- CCC/N=C(/C)Br → C=C.C=NC(C)Br: 34.0, 60.8
- CCOC(O)CSN → C=C.NSCC(O)O: 17.9, 75.5
- CCN=C=C(F)C=O → C=C.N#CC(F)C=O: 3.8, 40.5
- C=C(C[SiH3])C(F)CC → C/C(=C/F)C[SiH3].C=C: 26.9, 60.7
- C=C(C[SiH3])C(F)CC → C/C(=C\F)C[SiH3].C=C: 27.8, 61.4
- CCB1CCC(S)=C1Cl → C=C.SC1=C(Cl)BCC1: 37.0, 43.9